Calculated barriers for different R in [R][SiH2]Cl with ethanol (gas phase, electronic energies; reactants and products apart; closed-shell steps only; lowest routes found; from a machine-learned potential, ±0.5 kcal/mol)

R = propynyl: CC#C[SiH2]Cl.CCO → CC#C[SiH](Cl)CCO.[H][H]

| R | barrier (kcal/mol) | reaction energy (kcal/mol) |
|---|---|---|
| amino | 73 | 2 |
| fluoro | 74 | 3 |
| aminomethyl | 71 | 3 |
| propynyl | 75 | 3 |
| carboxymethyl | 72 | 2 |
| H | 74 | 4 |